Isomers by computed energy, kcal/mol (electronic energies, gas phase; best shapes found; machine-learned potential, ±0.7 kcal/mol)

isomer,energy
CC1=NC(C)CCOC1=S,0
CC1=C(S)[C@H]2C[C@H](C)N1O2,37
CC(=C=S)N1OCCC1C,55